Easiest reactions found, calculated (electronic energies, gas phase; relative to separate molecules; products apart, ions in contact; closed-shell steps only)

{"reactant": "C=CN(S)C(=C)/C=N/C", "reactions_kj_mol": [{"product": "C/N=C/[C-]1CCC=[N+]1S", "reaction_energy": 47, "barrier": 188, "error": 3, "type": "ring closure (ring of 5)"}, {"product": "C#C.C/N=C/C(C)=N\\S", "reaction_energy": 117, "barrier": 287, "error": 3, "type": "loss of acetylene"}, {"product": "C#C/C=N/C.C/C=N/S", "reaction_energy": 128, "barrier": 293, "error": 3}, {"product": "C=CN(S)/C(C)=C\\N=C", "reaction_energy": 2, "barrier": 335, "error": 3, "type": "[1,5] hydrogen shift"}]}
{"reactant": "C=C/C(=N/O)B(N)C=O", "reactions_kj_mol": [{"product": "C=CC#N.NB(O)C=O", "reaction_energy": -231, "barrier": 86, "error": 3}, {"product": "C=CC1=NOC(O)B1N", "reaction_energy": -28, "barrier": 177, "error": 3}, {"product": "C=C[C@]1(N=O)B(N)[C@H]1O", "reaction_energy": 191, "barrier": 193, "error": 3}, {"product": "C=CC(N=O)B(N)C=O", "reaction_energy": 78, "barrier": 269, "error": 3, "type": "[1,3] hydrogen shift"}, {"product": "NB1C2=CCOC1N2O", "reaction_energy": 307, "barrier": 314, "error": 3}]}
{"reactant": "C=C(C)/C(P)=N\\N", "reactions_kj_mol": [{"product": "CC(C)=C(P)N=N", "reaction_energy": 23, "barrier": 129, "error": 2, "type": "[1,5] hydrogen shift"}]}
{"reactant": "CCC(C)(C)CC(C)=C=N", "reactions_kj_mol": [{"product": "CCC(C)(C)CC1(C)C=N1", "reaction_energy": 73, "barrier": 271, "error": 3}]}
{"reactant": "C/C=C(\\Br)C(=O)CC(O)F", "reactions_kj_mol": [{"product": "C=C(O)/C(Br)=C/C.O=CF", "reaction_energy": 84, "barrier": 145, "error": 3}, {"product": "C/C=C(\\Br)C(=O)CC=O.F", "reaction_energy": 60, "barrier": 201, "error": 3, "type": "loss of hydrogen fluoride"}, {"product": "C/C=C(\\Br)C(=O)/C=C/O.F", "reaction_energy": 71, "barrier": 234, "error": 3, "type": "loss of hydrogen fluoride"}, {"product": "C/C=C(\\Br)[C@]1(O)C[C@H](F)O1", "reaction_energy": 74, "barrier": 237, "error": 3}, {"product": "C/C=C(Br)/C(O)=C/C(O)F", "reaction_energy": 40, "barrier": 266, "error": 3}, {"product": "C/C=C(\\Br)C(C)=O.O=CF", "reaction_energy": 38, "barrier": 369, "error": 3}]}
{"reactant": "O=C1C=C(Cl)C([O-])(F)O1", "reactions_kj_mol": [{"product": "O=C1OC([O-])=CC1(F)Cl", "reaction_energy": -10, "barrier": 52, "error": 3, "type": "[1,2] shift of a group"}, {"product": "O=C(F)/C=C(/Cl)C(=O)[O-]", "reaction_energy": -7, "barrier": 77, "error": 3}, {"product": "O=C=CC(=O)C(=O)F.[Cl-]", "reaction_energy": 23, "barrier": 192, "error": 3, "type": "loss of chloride"}]}
{"reactant": "N/C=C1/OCC(=S)C1(Cl)Cl", "reactions_kj_mol": [{"product": "Cl.N=CC1=C(Cl)C(=S)CO1", "reaction_energy": -15, "barrier": 65, "error": 3, "type": "loss of hydrogen chloride"}, {"product": "C=C1SC(N)C(=O)C1(Cl)Cl", "reaction_energy": -73, "barrier": 183, "error": 9, "type": "[3,3] sigmatropic shift"}, {"product": "N=C[C@]12OC[C@@]1(S)C2(Cl)Cl", "reaction_energy": 126, "barrier": 183, "error": 3}, {"product": "N=CC1OCC(=S)C1(Cl)Cl", "reaction_energy": -4, "barrier": 272, "error": 3, "type": "[1,3] hydrogen shift"}, {"product": "NC#CC(Cl)(Cl)C(=S)CO", "reaction_energy": 117, "barrier": 322, "error": 3}]}
{"reactant": "CC[C@H]1CCS[C@@H]1F", "reactions_kj_mol": [{"product": "CCC1=CSCC1.F", "reaction_energy": 49, "barrier": 245, "error": 2, "type": "loss of hydrogen fluoride"}, {"product": "C=C[C@H](CC)[C@@H](F)S", "reaction_energy": 89, "barrier": 341, "error": 2}, {"product": "CC[C@H]1C=CS[C@@H]1F.[H][H]", "reaction_energy": 146, "barrier": 427, "error": 9, "type": "loss of hydrogen"}]}
{"reactant": "C[C@H]1N[C@]1(O)C#N", "reactions_kj_mol": [{"product": "C[CH-]/[NH+]=C(/O)C#N", "reaction_energy": 76, "barrier": 163, "error": 2, "type": "ring opening"}, {"product": "CC(N)C(=O)C#N", "reaction_energy": -80, "barrier": 212, "error": 9}, {"product": "C#N.CC1NC1=O", "reaction_energy": 77, "barrier": 272, "error": 2, "type": "loss of hydrogen cyanide"}, {"product": "C=CC(N)(O)C#N", "reaction_energy": -42, "barrier": 277, "error": 2}, {"product": "CC1N=C1C#N.O", "reaction_energy": 95, "barrier": 282, "error": 2, "type": "loss of water"}]}
{"reactant": "CC(C)C(C)O.NCNC#CO", "reactions_kj_mol": [{"product": "CC(C)C(C)O.NCNC=C=O", "reaction_energy": -114, "barrier": 61, "error": 4}, {"product": "C[C@H](O)C(C)(C)[C@H]([C]O)NCN", "reaction_energy": -30, "barrier": 209, "error": 9, "type": "addition"}]}
{"reactant": "CN1CCNCCO1", "reactions_kj_mol": [{"product": "C=NCCNCCO", "reaction_energy": -96, "barrier": 253, "error": 2}, {"product": "C1COCN1.C=NC", "reaction_energy": -41, "barrier": 260, "error": 2}, {"product": "C[N+]1([O-])CCNCC1", "reaction_energy": 17, "barrier": 283, "error": 2, "type": "[1,2] shift of a group"}, {"product": "C=CNCCONC", "reaction_energy": 40, "barrier": 333, "error": 2}]}
{"reactant": "O=C=C(Cl)C1(F)CC[SiH2]1", "reactions_kj_mol": [{"product": "O=C(Cl)C1=C(F)CC[SiH2]1", "reaction_energy": -176, "barrier": 126, "error": 3}, {"product": "O=C1[SiH2]CCC(F)=C1Cl", "reaction_energy": -113, "barrier": 144, "error": 3, "type": "[1,3] shift of a group"}, {"product": "O=C1CC[C@]2(F)[SiH2][C@]12Cl", "reaction_energy": -35, "barrier": 208, "error": 3}, {"product": "O=C1CC[SiH2]C(F)=C1Cl", "reaction_energy": -132, "barrier": 227, "error": 3, "type": "[1,3] shift of a group"}]}